Calculated reactions and barriers (gas phase, no zero-point energy; reactants and products apart; closed-shell steps only)

C/C(S)=C(/C)[NH2:3].ClC[N:2]=[S:1] → C/C(S)=C(/C)[NH:3][S:1][NH:2]CCl (addition): broken N3–H4; formed S1–N3, N2–H4; ΔE = -128 ± 3 kJ/mol, barrier 55 ± 3 kJ/mol

C/[C:3](N)=[C:4](/C)S.Cl[CH2:2]N=[S:1] → C[C@:3](N)([S:1]/N=[CH:2]\Cl)[C@@H:4](C)S (addition): broken C2–H5; formed S1–C3, H5–C4; ΔE = -178 ± 3 kJ/mol, barrier 61 ± 3 kJ/mol

C[C:1]1(CCl)N=C(Br)[O:4][CH:3]=[N:2]1 → C/[C:1](CCl)=N\C(Br)=[O:4].[N:2]#[CH:3] (retro-[4+2] cycloaddition): broken C1–N2, C3–O4; ΔE = 46 ± 3 kJ/mol, barrier 148 ± 3 kJ/mol

C[C:1]1(CCl)N=C(Br)[O:4][CH:3]=[N:2]1 → C/[C:1](CCl)=N/C(Br)=[O:4].[N:2]#[CH:3] (retro-[4+2] cycloaddition): broken C1–N2, C3–O4; ΔE = 50 ± 3 kJ/mol, barrier 156 ± 3 kJ/mol

C[C:1]1(CCl)N=C[O:2][C:3](Br)=[N:4]1 → Br[C:3]#[N:4].C/[C:1](CCl)=N\C=[O:2] (retro-[4+2] cycloaddition): broken C1–N4, O2–C3; ΔE = 107 ± 3 kJ/mol, barrier 191 ± 3 kJ/mol

C[C:1]1(CCl)N=C[O:2][C:3](Br)=[N:4]1 → Br[C:3]#[N:4].C/[C:1](CCl)=N/C=[O:2] (retro-[4+2] cycloaddition): broken C1–N4, O2–C3; ΔE = 109 ± 3 kJ/mol, barrier 201 ± 3 kJ/mol

C[C:1]1([CH2:2][Cl:3])N=C(Br)OC=[N:4]1 → C[C:1]1([Cl:3])N=C(Br)OC=[N:4][CH2:2]1 (rearrangement): broken C1–N4, C2–Cl3; formed C1–Cl3, C2–N4; ΔE = 47 ± 3 kJ/mol, barrier 296 ± 3 kJ/mol

C[C@@H]1CS[C@](C)([CH:2]=[CH2:1])[C@@H]([CH3:3])C1 → C[C@@H]1CS[C@@]2(C)[C@H](C1)[CH2:3][C@H:2]2[CH3:1] (rearrangement): broken C3–H4; formed C1–H4, C2–C3; ΔE = 42 ± 3 kJ/mol, barrier 313 ± 9 kJ/mol

C[C@@H]1CS[C@](C)([CH:2]=[CH2:1])[C@@H]([CH3:3])C1 → C[C@@H]1CS[C@@]2(C)[C@H](C1)[CH2:3][CH2:1][CH2:2]2 (rearrangement): broken C3–H4; formed C1–C3, C2–H4; ΔE = -62 ± 3 kJ/mol, barrier 470 ± 3 kJ/mol

CCC[CH:1]1[CH2:2]OC[S:3]1 → CCC/[CH:1]=[CH:2]\OC[SH:3] (rearrangement): broken C1–S3, C2–H4; formed S3–H4; ΔE = 71 ± 2 kJ/mol, barrier 314 ± 9 kJ/mol

CC[CH2:1][CH:2]1COC[S:3]1 → CC/[CH:1]=[CH:2]\COC[SH:3] (rearrangement): broken C1–H4, C2–S3; formed S3–H4; ΔE = 88 ± 2 kJ/mol, barrier 324 ± 2 kJ/mol

CCC[CH:1]1SC[O:3][CH2:2]1 → CCC[C:1](SC[OH:3])=[CH2:2] (rearrangement): broken C1–H4, C2–O3; formed O3–H4; ΔE = 34 ± 2 kJ/mol, barrier 325 ± 2 kJ/mol

CC[CH2:1][CH:2]1CO[CH2:3][S:4]1 → CC/[CH:1]=[C:2](/CO[CH3:3])[SH:4] (rearrangement): broken C1–H5, C2–H6, C3–S4; formed C3–H5, S4–H6; ΔE = 71 ± 2 kJ/mol, barrier 358 ± 2 kJ/mol

CCCC1[CH2:1][O:2][CH2:3][S:4]1 → CCCC1[CH2:1][S:4]1.[O:2]=[CH2:3] (loss of formaldehyde): broken C1–O2, C3–S4; formed C1–S4; ΔE = 105 ± 2 kJ/mol, barrier 359 ± 9 kJ/mol

O[C@H:1]1[CH2:2][C@:3]12CC[S:4]2 → O[CH:1]1[C:3](=[CH2:2])CC[S:4]1 (rearrangement): broken C1–C2, C3–S4; formed C1–S4; ΔE = -109 ± 2 kJ/mol, barrier 185 ± 2 kJ/mol

O/C=c1/c(=C=S)o[cH:3][c:1]1[SH:2] → O/C=C1/C(=C=S)O[C@@H:3]2[C@H:1]1[S:2]2 (rearrangement): broken S2–H4; formed C1–H4, S2–C3; ΔE = 21 ± 3 kJ/mol, barrier 189 ± 3 kJ/mol

S=C=c1occ(S)/[c:2]1=C\[OH:1] → S=C=C1OC=C(S)[CH:2]1C=[O:1] ([1,3] hydrogen shift): broken O1–H3; formed C2–H3; ΔE = 8 ± 3 kJ/mol, barrier 280 ± 3 kJ/mol

C[N:1]1[C@@H:2]2[S:3][C@:4]12Br → C/[N:1]=[CH:2]/[C:4](Br)=[S:3] (rearrangement): broken N1–C4, C2–S3; ΔE = -189 ± 2 kJ/mol, barrier 32 ± 2 kJ/mol

C[N:1]1[C@@H:2]2[S:3][C@:4]12Br → C/[N:1]=[C:4](\Br)[CH:2]=[S:3] (rearrangement): broken N1–C2, S3–C4; ΔE = -196 ± 2 kJ/mol, barrier 34 ± 2 kJ/mol

B[CH:1](CC(C)=N)O[NH2:2] → [BH2-]=[C:1](CC(C)=N)O[NH3+:2] ([1,3] hydrogen shift): broken C1–H3; formed N2–H3; ΔE = 129 ± 3 kJ/mol, barrier 172 ± 2 kJ/mol

BC(C[C:1](C)=[NH:2])O[NH2:3] → B[C@@H]1C[C@@:1](C)([NH2:2])[NH:3]O1 (rearrangement): broken N3–H4; formed C1–N3, N2–H4; ΔE = -48 ± 2 kJ/mol, barrier 179 ± 2 kJ/mol

BC(C[C:1](=N)[CH3:2])O[NH2:3] → BC1C[C:1](=N)[NH:3]O1.[CH4:2] (loss of methane): broken C1–C2, N3–H4; formed C1–N3, C2–H4; ΔE = 13 ± 2 kJ/mol, barrier 354 ± 2 kJ/mol

CC#C/[C:1](=N/C(C)C=[NH:3])[Br:2] → CC#C[C:1]1=NC(C)C=[N:3]1.[BrH:2] (loss of hydrogen bromide): broken C1–Br2, N3–H4; formed C1–N3, Br2–H4; ΔE = -9 ± 3 kJ/mol, barrier 108 ± 3 kJ/mol

CC(C=N)/[N:2]=C(\Br)C#C[CH3:1] → CC(C=N)[NH:2]C(Br)=C=C=[CH2:1] ([1,5] hydrogen shift): broken C1–H3; formed N2–H3; ΔE = 70 ± 3 kJ/mol, barrier 257 ± 3 kJ/mol

CC[CH:1]([OH:2])/[C:3](P)=C/N → CC[CH:1]=[O:2].N/C=[CH:3]/P (fragmentation): broken C1–C3, O2–H4; formed C3–H4; ΔE = 66 ± 2 kJ/mol, barrier 291 ± 2 kJ/mol

C[CH2:1][CH:2](/C(P)=C/N)[OH:3] → C[CH3:1].N/C=C(\P)[CH:2]=[O:3] (loss of ethane): broken C1–C2, O3–H4; formed C1–H4; ΔE = 27 ± 2 kJ/mol, barrier 368 ± 2 kJ/mol

CC[CH:1](O)/[C:2](=C/N)[PH2:3] → CC[CH2:1]O.NC=[C:2]=[PH:3] (fragmentation): broken C1–C2, P3–H4; formed C1–H4; ΔE = 160 ± 2 kJ/mol, barrier 398 ± 9 kJ/mol

CC(C[C:2](O)=[C:3]=O)[SiH2:1]C → C[C@@H]1C[C@@:2](O)([CH:3]=O)[Si@@H:1]1C (rearrangement): broken Si1–H4; formed Si1–C2, C3–H4; ΔE = -75 ± 3 kJ/mol, barrier 111 ± 3 kJ/mol

C[SiH2]C(C[C:2](O)=[C:3]=O)[CH3:1] → C[SiH2][C@H]1C[C@:2](O)([CH:3]=O)[CH2:1]1 (rearrangement): broken C1–H4; formed C1–C2, C3–H4; ΔE = -43 ± 3 kJ/mol, barrier 177 ± 3 kJ/mol

CC(CC(=C=O)[OH:2])[SiH2:1]C → C[C@@H]1CC(=C=O)[O:2][Si@@H:1]1C.[H:3][H:4] (loss of hydrogen): broken Si1–H3, O2–H4; formed Si1–O2, H3–H4; ΔE = -43 ± 3 kJ/mol, barrier 193 ± 3 kJ/mol

C[SiH2]C(C)C[C:1]([OH:2])=[C:3]=O → C[SiH2]C(C)C[CH:1]=[O:2].[O+]#[C-:3] (loss of carbon monoxide): broken C1–C3, O2–H4; formed C1–H4; ΔE = -75 ± 3 kJ/mol, barrier 261 ± 3 kJ/mol

C/C=C(\C)[C@@:1]1(C)[O:2][C@H:3]1CC → C/C=C(\C)[CH:1](C)[C:3](CC)=[O:2] (rearrangement): broken C1–O2, C3–H4; formed C1–H4; ΔE = -90 ± 2 kJ/mol, barrier 258 ± 9 kJ/mol

C/C(=[CH:1]\C)[C@@:2]1(C)[O:3][C@H:4]1[CH2:5]C → C/C([CH:1](C)[CH2:5]C)=[C:2](\C)[CH:4]=[O:3] (rearrangement): broken C2–O3, C4–C5; formed C1–C5; ΔE = -70 ± 2 kJ/mol, barrier 340 ± 2 kJ/mol